Computed activation energies (electronic energies, gas phase; relative to separate molecules; closed-shell steps only)

{
  "reactant": "C/C(F)=N\\C1=NCCC1(C)F",
  "reactions_ev": [
    {
      "product": "C=C(F)/N=C1\\NCCC1(C)F",
      "barrier": 1.4,
      "error": 0.03,
      "type": "[1,5] hydrogen shift"
    },
    {
      "product": "CC1=CCN=C1/N=C(\\C)F.F",
      "barrier": 2.34,
      "error": 0.03,
      "type": "loss of hydrogen fluoride"
    },
    {
      "product": "CC1=C(/N=C(\\C)F)N=CC1.F",
      "barrier": 2.66,
      "error": 0.04,
      "type": "loss of hydrogen fluoride"
    },
    {
      "product": "C=C(F)CCN=C=NC(C)F",
      "barrier": 2.8,
      "error": 0.03
    },
    {
      "product": "C/C(F)=N\\[C-]1[NH+]=CCC1(C)F",
      "barrier": 3.41,
      "error": 0.04,
      "type": "[1,2] hydrogen shift"
    },
    {
      "product": "C=C(F)N=C=NCCC(C)F",
      "barrier": 3.53,
      "error": 0.04
    }
  ]
}

---

{
  "reactant": "F[C@]12CCN[C@H](C1)C(=S)CC2",
  "reactions_ev": [
    {
      "product": "F[C@]12CCN3[C@H](C1)[C@]3(S)CC2",
      "barrier": 1.79,
      "error": 0.03
    },
    {
      "product": "F.S=C1CCC2=CCNC1C2",
      "barrier": 2.98,
      "error": 0.03,
      "type": "loss of hydrogen fluoride"
    },
    {
      "product": "F[C@]12[CH-]C[NH2+][C@H](C1)C(=S)CC2",
      "barrier": 3.44,
      "error": 0.03,
      "type": "hydrogen shift"
    },
    {
      "product": "C=N[C@@H]1C[C@@](C)(F)CCC1=S",
      "barrier": 3.77,
      "error": 0.1
    },
    {
      "product": "CC1(F)CC/N=C\\C(=S)CC1",
      "barrier": 4.74,
      "error": 0.03
    }
  ]
}

---

{
  "reactant": "CC(C)(Br)CO.N=C=CC(N)=S",
  "reactions_ev": [
    {
      "product": "CC(C)(Br)COC(=N)/C=C(/N)S",
      "barrier": 0.57,
      "error": 0.04,
      "type": "addition"
    },
    {
      "product": "CC(C)(Br)COC([NH3+])([S-])C=C=N",
      "barrier": 1.77,
      "error": 0.04,
      "type": "addition"
    },
    {
      "product": "CC(C)(Br)C(O)C(=N)/C=C(/N)S",
      "barrier": 1.88,
      "error": 0.04,
      "type": "addition"
    }
  ]
}

---

{
  "reactant": "ClC#CC1=CCS[C]1",
  "reactions_ev": [
    {
      "product": "ClC#Cc1[c-][sH+]cc1",
      "barrier": 1.83,
      "error": 0.02,
      "type": "[1,2] hydrogen shift"
    }
  ]
}

---

{
  "reactant": "C#CC(O)[SiH3].C=C1C=CC1S",
  "reactions_ev": [
    {
      "product": "C=C1C[C@H](C=C=C(O)[SiH3])[C@H]1S",
      "barrier": 1.18,
      "error": 0.03,
      "type": "addition"
    },
    {
      "product": "O[C@H]([SiH3])C1=CCC2=C[C@@H]1[C@@H]2S",
      "barrier": 1.49,
      "error": 0.03,
      "type": "[4+2] cycloaddition"
    },
    {
      "product": "C#C[C@H](O)[SiH2][C@@H]1C=C(C)[C@H]1S",
      "barrier": 1.83,
      "error": 0.03,
      "type": "addition"
    },
    {
      "product": "C#C[C@H]([SiH3])O[C@H]1C=C(C)[C@@H]1S",
      "barrier": 2.5,
      "error": 0.04,
      "type": "addition"
    }
  ]
}

---

{
  "reactant": "C=C1CCNN1.C=CC(F)N=C",
  "reactions_ev": [
    {
      "product": "C=NC(F)CCCC1=NNCC1",
      "barrier": 1.02,
      "error": 0.04,
      "type": "addition"
    },
    {
      "product": "C=N[C@H](F)[C@H](C)CC1=NNCC1",
      "barrier": 1.02,
      "error": 0.04,
      "type": "addition"
    },
    {
      "product": "C=NC(F)CCN1NCCC1=C",
      "barrier": 2.89,
      "error": 0.04,
      "type": "addition"
    }
  ]
}

---

{
  "reactant": "C=C=NC1(P)C=CC1(N)N",
  "reactions_ev": [
    {
      "product": "C=C=N/C(P)=C/C=C(N)N",
      "barrier": 0.89,
      "error": 0.03,
      "type": "ring opening"
    },
    {
      "product": "N#CCC1C=C(P)C1(N)N",
      "barrier": 1.14,
      "error": 0.03,
      "type": "[3,3] sigmatropic shift"
    },
    {
      "product": "CC#N.NC1(N)C=CC1=P",
      "barrier": 1.25,
      "error": 0.03
    },
    {
      "product": "C=C=NC1(P)C=CC1=N.N",
      "barrier": 2.35,
      "error": 0.03,
      "type": "loss of ammonia"
    }
  ]
}

---

{
  "reactant": "CC/C(O)=C/C#CN",
  "reactions_ev": [
    {
      "product": "CCC(=O)/C=C/C=N",
      "barrier": 3.1,
      "error": 0.02
    },
    {
      "product": "CCC(O)C=C=C=N",
      "barrier": 3.55,
      "error": 0.03,
      "type": "[1,5] hydrogen shift"
    }
  ]
}

---

{
  "reactant": "CC/C(=C(/C)SC)C(C)(C)F",
  "reactions_ev": [
    {
      "product": "C=C(C)/C(CC)=C(\\C)SC.F",
      "barrier": 2.31,
      "error": 0.03,
      "type": "loss of hydrogen fluoride"
    },
    {
      "product": "C.C/C=C(/C(C)=S)C(C)(C)F",
      "barrier": 3.05,
      "error": 0.03,
      "type": "loss of methane"
    },
    {
      "product": "C=C=C(CC)C(C)(C)F.CS",
      "barrier": 3.48,
      "error": 0.03,
      "type": "loss of methanethiol"
    }
  ]
}

---

{
  "reactant": "CP1CCC=C(O)C1=O",
  "reactions_ev": [
    {
      "product": "CP1CCC=C2OC21O",
      "barrier": 2.51,
      "error": 0.03
    },
    {
      "product": "CP1CCCC(=O)C1=O",
      "barrier": 3.09,
      "error": 0.03,
      "type": "[1,3] hydrogen shift"
    },
    {
      "product": "CP1CC=CC(O)=C1O",
      "barrier": 3.67,
      "error": 0.03,
      "type": "[1,5] hydrogen shift"
    },
    {
      "product": "CP(C=O)CCC=C=O",
      "barrier": 4.77,
      "error": 0.03
    }
  ]
}

---

{
  "reactant": "C/C=C/C(F)(F)C#CC(C)N",
  "reactions_ev": [
    {
      "product": "C=C[C@H]1/C(=C/[C@H](C)N)C1(F)F",
      "barrier": 2.36,
      "error": 0.03
    },
    {
      "product": "C[C@H](N)C#C[C@@]1(F)[C@H](C)[C@H]1F",
      "barrier": 2.95,
      "error": 0.09
    },
    {
      "product": "C#CC(F)(F)/C=C/C.CC=N",
      "barrier": 2.95,
      "error": 0.03
    },
    {
      "product": "C[C@H]1C#CC(F)(F)C[C@@H](C)N1",
      "barrier": 2.97,
      "error": 0.03
    },
    {
      "product": "C[C@H]1C#CC(F)(F)C[C@H](C)N1",
      "barrier": 2.97,
      "error": 0.03
    },
    {
      "product": "C#CC.CC(N)C=C=C(F)F",
      "barrier": 3.11,
      "error": 0.03
    }
  ]
}

---

{
  "reactant": "CC(CF)CC=S",
  "reactions_ev": [
    {
      "product": "C=CCF.C=CS",
      "barrier": 2.25,
      "error": 0.02
    },
    {
      "product": "C/C=C\\F.C=CS",
      "barrier": 2.36,
      "error": 0.02
    },
    {
      "product": "C=C(CF)CCS",
      "barrier": 2.46,
      "error": 0.02
    },
    {
      "product": "CC(/C=C/S)CF",
      "barrier": 2.63,
      "error": 0.02,
      "type": "[1,3] hydrogen shift"
    },
    {
      "product": "C[C@H]1CCS[C@@H]1F",
      "barrier": 2.67,
      "error": 0.09
    },
    {
      "product": "CC(/C=C\\S)CF",
      "barrier": 2.75,
      "error": 0.02,
      "type": "[1,3] hydrogen shift"
    },
    {
      "product": "C[C@H]1CS[C@@H](F)C1",
      "barrier": 2.76,
      "error": 0.02
    },
    {
      "product": "C=C(C)CC=S.F",
      "barrier": 2.79,
      "error": 0.02,
      "type": "loss of hydrogen fluoride"
    },
    {
      "product": "CC(C)(F)CC=S",
      "barrier": 3.49,
      "error": 0.02
    }
  ]
}